Computed reactions, easiest found (electronic energies, gas phase; products apart; from a machine-learned potential)

Reactant: CN1CC1(F)C(F)=C=S
Product: CN1CC(F)=C(F)[C]S1
Reaction energy: 3.0 ± 0.6 kcal/mol
Barrier: 34.9 ± 0.7 kcal/mol

Reactant: CN1CC1(F)C(F)=C=S
Product: CN1C=C1C(F)=C=S.F
Reaction energy: 48.9 ± 0.6 kcal/mol
Barrier: 60.8 ± 0.6 kcal/mol

Reactant: CN1CC1(F)C(F)=C=S
Product: C=NC(C)(F)C(F)=C=S
Reaction energy: -20.4 ± 0.6 kcal/mol
Barrier: 62.4 ± 2.1 kcal/mol

Reactant: CN1CC1(F)C(F)=C=S
Product: C/N=C(\CF)C(F)=C=S
Reaction energy: -12.9 ± 0.6 kcal/mol
Barrier: 65.4 ± 2.1 kcal/mol

Reactant: C=C=C1C=CN=N1
Product: C=C1C2=CC=NN12
Reaction energy: 30.2 ± 0.5 kcal/mol
Barrier: 34.0 ± 0.5 kcal/mol

Reactant: C=C=C1C=CN=N1
Product: C#Cc1ccn[nH]1
Reaction energy: -23.5 ± 0.5 kcal/mol
Barrier: 54.7 ± 0.5 kcal/mol

Reactant: C=C=C1C=CN=N1
Product: C=CC1=NN=C=C1
Reaction energy: 47.4 ± 0.5 kcal/mol
Barrier: 130.9 ± 0.6 kcal/mol